Lowest calculated barriers found (electronic energies, gas phase)

Start: CC(=O)/C(=C/C#N)C1CC1

| product | barrier (eV) | reaction energy (eV) |
|---|---|---|
| CC(=O)C1=CCCN=C=C1 | 2.35 ± 0.09 | +0.77 ± 0.03 |
| C/C=C/C(=C\C#N)C(C)=O | 2.64 ± 0.09 | -0.38 ± 0.03 |
| C=C(O)/C(=C/C#N)C1CC1 | 2.99 ± 0.03 | +0.36 ± 0.03 |
| CC(=O)[C@]1(C=C=N)[C@H]2C[C@H]21 | 4.04 ± 0.03 | +1.91 ± 0.03 |

Start: COc1ccc(/C=C(\N)C2CC2)cc1

| product | barrier (eV) | reaction energy (eV) |
|---|---|---|
| COC1=CC/C(=C\C(=N)C2CC2)C=C1 | 1.90 ± 0.04 | +1.12 ± 0.04 |
| CC[C@H]1C(=N)[C@@H]1c1ccc(OC)cc1 | 3.20 ± 0.04 | +0.59 ± 0.04 |